Calculated reaction path (gas phase, no zero-point energy; machine-learned potential, ±3 kJ/mol)

CSC1(F)[C@@H](C)N(C)[C@@H]1C → CSC1=C(C)N(C)C1C.F (loss of hydrogen fluoride)

24
reactant, positions in Å
C 1.011 -1.099 2.768
S -0.404 -0.079 2.312
C -0.557 -0.592 0.610
F -0.938 -1.925 0.556
C -1.458 0.262 -0.306
C -1.774 1.662 0.181
N -0.417 0.132 -1.358
C -0.089 1.269 -2.186
C 0.593 -0.315 -0.384
C 1.459 -1.461 -0.848
H 0.777 -2.152 2.641
H 1.215 -0.899 3.817
H 1.885 -0.829 2.179
H -2.375 -0.265 -0.573
H -0.879 2.199 0.492
H -2.450 1.612 1.035
H -2.267 2.234 -0.604
H 0.224 2.154 -1.614
H -0.948 1.540 -2.798
H 0.723 0.995 -2.857
H 1.204 0.517 -0.008
H 2.061 -1.144 -1.699
H 2.136 -1.793 -0.060
H 0.836 -2.296 -1.156

24
transition state, 245 kJ/mol above the reactant
C 0.860 -1.448 2.691
S -0.153 0.010 2.392
C -0.176 0.035 0.721
F -1.168 -1.932 0.500
C -1.147 0.510 -0.233
C -2.179 1.587 -0.121
N -0.207 0.365 -1.366
C 0.207 1.619 -1.974
C 0.810 -0.175 -0.411
C 1.397 -1.520 -0.750
H 0.367 -2.256 2.149
H 0.851 -1.621 3.763
H 1.879 -1.293 2.350
H -1.570 -0.601 -0.102
H -1.735 2.582 -0.131
H -2.735 1.464 0.808
H -2.883 1.513 -0.949
H 0.553 2.364 -1.240
H -0.624 2.045 -2.532
H 1.018 1.421 -2.673
H 1.589 0.582 -0.247
H 1.891 -1.452 -1.718
H 2.134 -1.821 -0.008
H 0.595 -2.252 -0.781

24
product, 23 kJ/mol relative to the reactant
C 0.294 -1.741 2.664
S -0.003 0.039 2.504
C 0.053 0.274 0.789
F -1.741 -2.132 0.027
C -0.817 0.792 -0.113
C -2.175 1.381 -0.102
N 0.024 0.618 -1.248
C 0.299 1.782 -2.073
C 1.109 0.169 -0.307
C 1.725 -1.165 -0.648
H -0.465 -2.309 2.135
H 0.237 -1.956 3.729
H 1.285 -2.002 2.302
H -1.305 -1.314 0.099
H -2.134 2.447 -0.335
H -2.621 1.259 0.882
H -2.805 0.897 -0.847
H 0.657 2.640 -1.491
H -0.610 2.072 -2.599
H 1.050 1.523 -2.817
H 1.863 0.953 -0.208
H 2.260 -1.105 -1.595
H 2.434 -1.462 0.124
H 0.955 -1.932 -0.734

Changing bonds at start, saddle and product (Å; atoms numbered as listed): C3–F4 1.39, 2.21, 3.10; C5–H14 1.09, 1.20, 2.17; F4–H14 2.47, 1.52, 0.93


C=C(O)C(N)C(O)=C=N → C=C1OC(=N)[C@@H](O)[C@H]1N

17
reactant, positions in Å
C 1.786 0.302 1.248
C 0.796 0.775 0.493
O 1.020 1.852 -0.317
C -0.622 0.264 0.501
N -0.941 -0.792 1.454
C -1.076 -0.230 -0.850
O -2.396 -0.607 -0.918
C -0.275 -0.377 -1.887
N 0.426 -0.266 -2.896
H 1.615 -0.502 1.942
H 2.770 0.739 1.185
H 0.343 1.889 -0.999
H -1.269 1.114 0.750
H -0.284 -1.557 1.355
H -0.875 -0.448 2.403
H -2.581 -1.009 -0.059
H 1.009 -1.081 -3.082

17
transition state, 194 kJ/mol above the reactant
C 1.846 0.584 1.249
C 0.807 0.975 0.477
O 0.782 1.880 -0.465
C -0.565 0.299 0.597
N -0.706 -1.000 1.226
C -1.046 0.297 -0.859
O -2.407 0.100 -1.077
C -0.237 -0.553 -1.667
N 0.471 -1.076 -2.417
H 1.709 -0.159 2.020
H 2.808 1.064 1.157
H -0.462 1.361 -1.058
H -1.253 0.996 1.082
H 0.161 -1.517 1.128
H -0.862 -0.895 2.218
H -2.689 -0.567 -0.439
H 1.089 -1.727 -2.852

17
product, -129 kJ/mol relative to the reactant
C 1.675 0.986 1.531
C 0.861 0.508 0.599
O 1.303 0.243 -0.688
C -0.595 0.144 0.685
N -0.850 -1.268 0.978
C -1.041 0.410 -0.759
O -2.203 -0.248 -1.135
C 0.217 0.026 -1.521
N 0.300 -0.407 -2.696
H 1.295 1.168 2.524
H 2.712 1.192 1.318
H -1.187 1.483 -0.901
H -1.131 0.753 1.407
H -0.147 -1.856 0.546
H -0.799 -1.437 1.973
H -2.234 -1.048 -0.592
H 1.270 -0.584 -2.948

Bond lengths, start to saddle to product (Å; atoms in order): O3–H12 0.96, 1.47, 2.79; O3–C8 3.02, 2.90, 1.39; C6–H12 2.55, 1.23, 1.09


C/N=C(\C=O)C(C)CF → C=N/C(=C\O)C(C)CF ([1,5] hydrogen shift)

19
reactant, positions in Å
C 2.825 0.041 0.554
N 1.488 -0.527 0.622
C 0.492 0.027 0.053
C 0.550 1.291 -0.765
O 1.547 1.699 -1.315
C -0.872 -0.611 0.210
C -1.839 0.278 0.990
C -1.431 -0.980 -1.152
F -2.645 -1.632 -0.996
H 3.298 -0.255 -0.381
H 2.840 1.129 0.598
H 3.402 -0.371 1.377
H -0.402 1.841 -0.861
H -0.704 -1.533 0.765
H -2.058 1.206 0.459
H -2.781 -0.244 1.140
H -1.425 0.529 1.963
H -0.760 -1.655 -1.683
H -1.616 -0.098 -1.769

19
transition state, 142 kJ/mol above the reactant
C 2.761 -0.024 0.530
N 1.489 -0.436 0.770
C 0.497 -0.031 -0.014
C 0.647 1.213 -0.664
O 1.775 1.795 -0.801
C -0.869 -0.639 0.192
C -1.819 0.253 0.989
C -1.457 -1.009 -1.157
F -2.670 -1.659 -0.978
H 3.175 -0.213 -0.461
H 2.504 1.214 0.026
H 3.453 -0.203 1.343
H -0.248 1.816 -0.817
H -0.706 -1.562 0.748
H -2.041 1.176 0.452
H -2.760 -0.264 1.167
H -1.376 0.512 1.949
H -0.797 -1.683 -1.703
H -1.650 -0.123 -1.766

19
product, 22 kJ/mol relative to the reactant
C 2.602 -0.628 0.536
N 1.508 -0.188 1.017
C 0.500 0.215 0.102
C 0.668 1.276 -0.697
O 1.789 2.049 -0.787
C -0.811 -0.519 0.241
C -1.830 0.256 1.070
C -1.359 -0.879 -1.126
F -2.498 -1.660 -0.979
H 2.778 -0.728 -0.536
H 2.417 1.758 -0.120
H 3.389 -0.927 1.219
H -0.129 1.656 -1.317
H -0.590 -1.459 0.751
H -2.088 1.191 0.573
H -2.740 -0.328 1.204
H -1.419 0.495 2.049
H -0.633 -1.453 -1.701
H -1.649 0.007 -1.693

Bond lengths, start to saddle to product (Å; atoms in order): C1–H11 1.09, 1.36, 2.48; O5–H11 2.38, 1.25, 0.96